Lowest calculated barriers found (gas phase, electronic energies; relative to separate molecules; products apart, ions in contact; closed-shell steps only; from a machine-learned potential)

C=C(Cl)C1(N)CCSN1
1. C=C(Cl)C1=NSCC1.N; barrier 50 ± 1 kcal/mol   reaction energy 6 ± 1 kcal/mol
2. C=C(Cl)C(=N)CCSN; barrier 58 ± 1 kcal/mol   reaction energy 8 ± 1 kcal/mol
3. C=CCl.NC1=NSCC1; barrier 69 ± 1 kcal/mol   reaction energy 9 ± 1 kcal/mol
4. C=C(Cl)C(N)(N)CC=S; barrier 76 ± 1 kcal/mol   reaction energy 7 ± 1 kcal/mol
5. C#CC1(N)CCSN1.Cl; barrier 77 ± 1 kcal/mol   reaction energy 34 ± 1 kcal/mol
6. C[C@]1(Cl)N[C@@]12CCSN2; barrier 78 ± 1 kcal/mol   reaction energy 9 ± 1 kcal/mol

C[C@H](O)[C@@]1(C)NCN1C
1. C=NC.CC(=N)C(C)O; barrier 49 ± 1 kcal/mol   reaction energy 6 ± 1 kcal/mol

O=C1C[C@@H]2C[C@@H](C2)C1=S
1. OC1=C[C@@H]2C[C@@H](C2)C1=S; barrier 70 ± 1 kcal/mol   reaction energy -1 ± 1 kcal/mol
2. O=C1CC2CC(=C1S)C2; barrier 73 ± 2 kcal/mol   reaction energy 42 ± 1 kcal/mol
3. C=C(O)C(=S)C1C=CC1; barrier 77 ± 1 kcal/mol   reaction energy 23 ± 1 kcal/mol
4. OC(=C=S)CC1C=CC1; barrier 80 ± 1 kcal/mol   reaction energy 42 ± 1 kcal/mol

C=C(C)OC(Br)CCO
1. CC(C)=O.OC/C=C\Br; barrier 55 ± 1 kcal/mol   reaction energy 9 ± 1 kcal/mol
2. C[C@H]1COCC[C@H](Br)O1; barrier 76 ± 1 kcal/mol   reaction energy -6 ± 1 kcal/mol
3. CC(=O)CC(Br)CCO; barrier 76 ± 2 kcal/mol   reaction energy -17 ± 1 kcal/mol
4. C=C(C)O.OC/C=C\Br; barrier 77 ± 1 kcal/mol   reaction energy 20 ± 1 kcal/mol
5. C#CC.OCCC(O)Br; barrier 81 ± 1 kcal/mol   reaction energy 30 ± 1 kcal/mol
6. C[C@]1(O)CCC[C@H](Br)O1; barrier 95 ± 1 kcal/mol   reaction energy -26 ± 1 kcal/mol
7. C=C(C)OC(C)Br.C=O; barrier 96 ± 1 kcal/mol   reaction energy 18 ± 1 kcal/mol

CC#CC(C)=N.CCC1CB1S
1. CC#C/C(C)=[NH+]/[B-]1(S)CC1CC; barrier -2 ± 1 kcal/mol   reaction energy -30 ± 1 kcal/mol
2. C/C=C(\C(C)=N)[C@H]1B(S)[C@@H]1CC; barrier 93 ± 1 kcal/mol   reaction energy -34 ± 1 kcal/mol

C1C2=C1C2.C[C@H]1O[C@]12CO2
1. C[C@@H]1OC(=O)C[C@@]23C[C@@]12C3; barrier 12 ± 1 kcal/mol   reaction energy -148 ± 1 kcal/mol

N=C1C(=O)C2(CC2)OC1O
1. N=C(C=O)C(=O)C1(O)CC1; barrier 45 ± 1 kcal/mol   reaction energy 3 ± 1 kcal/mol
2. N#CC(O)OC1([C]O)CC1; barrier 69 ± 1 kcal/mol   reaction energy 51 ± 1 kcal/mol
3. NC1=C(O)OC2(CC2)C1=O; barrier 86 ± 1 kcal/mol   reaction energy -16 ± 1 kcal/mol

C=C(CN)NC.N=CO/N=C/F
1. C/[NH+]=C(/CN)C/N=C\F.N=C[O-]; barrier 30 ± 1 kcal/mol   reaction energy -28 ± 1 kcal/mol
2. C/N=C(/CN)CC(F)NOC=N; barrier 34 ± 1 kcal/mol   reaction energy -21 ± 1 kcal/mol